Computed reactions, easiest found (gas phase, no zero-point energy; products apart; closed-shell steps only; machine-learned potential)

**CB([SiH3])CC(C)(C)CF**

| product | barrier (eV) | reaction energy (eV) |
|---|---|---|
| CB(C[SiH3])C(C)(C)CF | 2.07 ± 0.03 | -0.69 ± 0.03 |
| C=B[SiH3].CC(C)(C)CF | 2.60 ± 0.03 | 1.85 ± 0.03 |
| C=C(C)CF.CB(C)[SiH3] | 4.26 ± 0.03 | 1.04 ± 0.03 |

**CN(CC(=O)O)N=O**

| product | barrier (eV) | reaction energy (eV) |
|---|---|---|
| O=C=O.[CH2-]/[N+](C)=N/O | 2.03 ± 0.02 | 1.21 ± 0.02 |
| C/N=C\C(=O)O.N=O | 2.67 ± 0.02 | 1.56 ± 0.09 |
| C=NCC(=O)O.N=O | 2.71 ± 0.03 | 1.47 ± 0.02 |
| CN(C=C(O)O)N=O | 3.18 ± 0.02 | 1.00 ± 0.02 |
| CN(C)N=O.O=C=O | 3.43 ± 0.03 | -0.28 ± 0.02 |
| CN(C=C=O)N=O.O | 3.45 ± 0.02 | 1.77 ± 0.02 |
| O.O=NN1CC(=O)C1 | 4.02 ± 0.03 | 1.70 ± 0.02 |

**C=C(C)C/C=N/C(=C)O**

| product | barrier (eV) | reaction energy (eV) |
|---|---|---|
| C[C@@]12CCC(O)=N[C@@H]1C2 | 1.55 ± 0.03 | -0.85 ± 0.03 |

**C=C(ON)N(S)N=C=C=O**

| product | barrier (eV) | reaction energy (eV) |
|---|---|---|
| N#CC(=O)C/C(=N/S)ON | 0.57 ± 0.03 | -2.89 ± 0.03 |
| C/C(ON)=[N+](\[S-])N=C=C=O | 1.57 ± 0.03 | 0.43 ± 0.03 |

**C[C@@](N)(O)[C@@H](P)C=N**

| product | barrier (eV) | reaction energy (eV) |
|---|---|---|
| C[C@@](N)(O)[C@H]1P[C@H]1N | 1.53 ± 0.02 | 0.11 ± 0.02 |
| CC(=N)O.N/C=C/P | 1.54 ± 0.02 | 0.32 ± 0.02 |
| CC(=O)C(P)C=N.N | 1.64 ± 0.02 | 0.28 ± 0.02 |
| CC(=N)C(P)C=N.O | 2.46 ± 0.02 | 0.54 ± 0.02 |

**CCS[C@@H]1CC[C@@H](C)C1**

| product | barrier (eV) | reaction energy (eV) |
|---|---|---|
| CCCCC(C)CC=S | 4.68 ± 0.03 | 0.63 ± 0.03 |